Lowest calculated barriers found (gas phase, electronic energies; relative to separate molecules; products apart, ions in contact; closed-shell steps only)

product, barrier, reaction energy (eV)

Reactions of O=C/C=C/C(=O)O.O=[N+]([O-])O
O=C[C@H]1ON(O)O[C@@H]1C(=O)O	1.36 ± 0.03	-0.08 ± 0.03  ([3+2] cycloaddition)
O=CC(CC(=O)O)O[N+](=O)[O-]	1.53 ± 0.03	-0.52 ± 0.03  (addition)
O=C(O)/C=C/C1OON(O)O1	2.39 ± 0.03	2.30 ± 0.03  ([3+2] cycloaddition)
O=C/C=C/C1(O)OON(O)O1	2.88 ± 0.03	2.79 ± 0.03  ([3+2] cycloaddition)

Reactions of CP(C)/C=C/C=O.FB(F)F
CP(C)[C@H](B(F)F)[C@@H](F)C=O	1.91 ± 0.03	0.99 ± 0.03

Reactions of COO.N#C/C=C\C=O
COOC(O)/C=C\C#N	1.39 ± 0.03	-0.68 ± 0.03  (addition)
COOC(=N)/C=C\C=O	2.11 ± 0.03	-0.49 ± 0.03  (addition)

Reactions of CC1(F)CP1O.NBSC#CBr
CC1(F)CC(SBN)=C(Br)P1O	1.31 ± 0.04	-2.95 ± 0.04
CC1(F)CP1O/C(=C/Br)SBN	1.63 ± 0.04	-1.39 ± 0.04  (addition)
CC1(F)CP1O/C(Br)=C/SBN	1.93 ± 0.04	-1.35 ± 0.04  (addition)

Reactions of O=[N+]([O-])c1ccc[nH]1.[CH2-][S+](C)C
C=[S+]C.CON([O-])c1ccc[nH]1	1.67 ± 0.09	0.21 ± 0.04  (substitution at carbon)

Reactions of C#C[C@]1(N)C[C@]1(F)C=S
NC1=C=CSC=C(F)C1	0.20 ± 0.03	-1.00 ± 0.03  ([3,3] sigmatropic shift)
C#C/C(N)=C\C(F)=C/S	0.81 ± 0.09	-0.67 ± 0.03
C#CC(=N)C/C(F)=C/S	1.19 ± 0.03	-0.63 ± 0.03
C=C=C(N)CC(F)=C=S	1.87 ± 0.03	-0.06 ± 0.03

Reactions of FB(F)F.O=C/C=C/OC(F)(F)F
FB(F)OC(F)(F)F.O=C/C=C/F	2.47 ± 0.04	0.74 ± 0.04
O/C=C(/C=[O+]/C(F)(F)F)[B-](F)(F)F	2.78 ± 0.04	0.57 ± 0.04  (addition)

Reactions of NCc1cccs1.c1ccoc1
NC[C@]12SC=C[C@H]1[C@@H]1C=C[C@H]2O1	1.51 ± 0.04	0.21 ± 0.04  ([4+2] cycloaddition)
NCC1(c2ccco2)C=CCS1	2.42 ± 0.04	-0.22 ± 0.04  (addition)
NC[C@H]1C=C[C@H](c2ccoc2)S1	2.69 ± 0.04	-0.22 ± 0.04  (addition)
C1=CC(NCc2cccs2)CO1	2.98 ± 0.04	-0.05 ± 0.04  (addition)